Computed activation energies (gas phase, no zero-point energy; relative to separate molecules; closed-shell steps only; machine-learned potential)

**NC1=C=C(S)C=C(P)S1**
→ Nc1cc(=S)cc(P)s1: barrier 14.5 ± 0.6 kcal/mol  ([1,3] hydrogen shift)
→ N=c1cc(S)cc(P)s1: barrier 26.6 ± 0.6 kcal/mol  ([1,3] hydrogen shift)


**C#COC#CC**
→ C=C=C=[O+][C-]=C: barrier 54.9 ± 0.3 kcal/mol  ([1,6] hydrogen shift)
→ CC1=C=[O+][C-]=C1: barrier 56.5 ± 2.0 kcal/mol  (ring closure (ring of 5))


**CNC(=O)N(C)CO**
→ C/N=C(\O)NC.C=O: barrier 44.4 ± 0.6 kcal/mol  (loss of formaldehyde)
→ C=O.CNC(=O)NC: barrier 45.1 ± 0.6 kcal/mol  (loss of formaldehyde)
→ C/N=C(\[O-])[NH+](C)CO: barrier 45.2 ± 0.6 kcal/mol  ([1,3] hydrogen shift)
→ C/N=C(/O)N(C)CO: barrier 49.8 ± 0.6 kcal/mol  ([1,3] hydrogen shift)
→ CNC1(O)OCN1C: barrier 55.2 ± 0.6 kcal/mol


**CCC1ONC(=O)O1**
→ C/C=C/ONC(=O)O: barrier 55.4 ± 0.6 kcal/mol
→ CCC1ON=C(O)O1: barrier 59.8 ± 0.6 kcal/mol  ([1,3] hydrogen shift)
→ C/C=C/OC(=O)NO: barrier 62.6 ± 0.6 kcal/mol


**C#C[C@H]1N[C@@H]1CO**
→ C#C[CH-]/[NH+]=C/CO: barrier 45.8 ± 0.5 kcal/mol  (ring opening)
→ C#C[CH-]/[NH+]=C\CO: barrier 50.9 ± 0.5 kcal/mol  (ring opening)
→ C#C/C=N/CCO: barrier 72.9 ± 0.5 kcal/mol
→ C=C1[C@H]2N[C@@]12CO: barrier 85.9 ± 2.1 kcal/mol
→ C#CC1CN1.C=O: barrier 86.8 ± 0.5 kcal/mol  (loss of formaldehyde)
→ C=C1[C@@H]2[C@@H](CO)N12: barrier 88.6 ± 0.5 kcal/mol


**CN=C=C=NCC=O**
→ C/N=C\C#[N+]/C=C\[O-]: barrier 34.2 ± 0.7 kcal/mol  ([1,4] hydrogen shift)
→ C/N=C/C#[N+]/C=C\[O-]: barrier 36.8 ± 0.6 kcal/mol  ([1,4] hydrogen shift)
→ C/N=C\C#N.C=C=O: barrier 42.6 ± 0.6 kcal/mol  (loss of ketene)
→ CN=C=C1N=CCO1: barrier 47.9 ± 0.6 kcal/mol
→ C/N=C1/C2=NCC1O2: barrier 64.0 ± 0.7 kcal/mol


**COCCC(C)(Br)COC**
→ Br.COC/C=C(/C)COC: barrier 48.3 ± 0.7 kcal/mol  (loss of hydrogen bromide)
→ Br.C=C(CCOC)COC: barrier 49.3 ± 0.7 kcal/mol  (loss of hydrogen bromide)


**O=C(C=S)C(C=S)(CBr)NO**
→ O=[NH+]C(C=S)(CBr)/C(O)=C\[S-]: barrier 26.0 ± 0.8 kcal/mol  ([1,5] hydrogen shift)
→ O/N=C(/C=S)CBr.O=C=CS: barrier 26.3 ± 0.8 kcal/mol
→ O=[NH+]C(C=S)(CBr)/C(O)=C/[S-]: barrier 26.4 ± 1.0 kcal/mol  ([1,5] hydrogen shift)
→ N=C(C=S)CBr.O=C(O)C=S: barrier 45.3 ± 0.8 kcal/mol
→ N=O.O=C(C=S)/C(=C/S)CBr: barrier 48.7 ± 0.8 kcal/mol
→ O[C@]1(C=S)ON[C@]1(C=S)CBr: barrier 51.7 ± 0.8 kcal/mol


**C[C@@]12C[C@@H](C1)[C@H](O)CO2**
→ C=C1CC(C(O)CO)C1: barrier 72.0 ± 0.4 kcal/mol
→ C=C1C[C@H](C)[C@H](O)CO1: barrier 75.2 ± 2.0 kcal/mol
→ CC1=C[C@H]([C@H](O)CO)C1: barrier 75.7 ± 0.4 kcal/mol
→ C[C@@]12C[C@@H](CO1)[C@@H](O)C2: barrier 85.9 ± 0.4 kcal/mol
→ CC1(OCC=O)CCC1: barrier 88.0 ± 0.4 kcal/mol
→ CO[C@@]1(C)C[C@@H](C=O)C1: barrier 88.0 ± 0.4 kcal/mol
→ CC12CC(=CCO1)C2.O: barrier 90.9 ± 0.4 kcal/mol  (loss of water)
→ C=C(O)[C@@H]1C[C@](C)(O)C1: barrier 96.0 ± 0.4 kcal/mol


**C/C(N)=C(\CO)C(=N)C(=O)Br**
→ CC(=N)/C(CO)=C(\N)C(=O)Br: barrier 10.8 ± 0.8 kcal/mol  ([1,5] hydrogen shift)


**C[C@H]1CO[C@H](C=O)O1**
→ C[C@H]1CO[C@@H]2O[C@@H]2O1: barrier 49.6 ± 0.3 kcal/mol
→ CC(C=O)O/C=C\O: barrier 62.8 ± 2.0 kcal/mol
→ C=CCOC(O)C=O: barrier 66.1 ± 0.3 kcal/mol
→ CCC=O.O=CC=O: barrier 75.5 ± 0.4 kcal/mol
→ CC1CO/C(=C/O)O1: barrier 77.9 ± 0.3 kcal/mol  ([1,3] hydrogen shift)
→ C[C@@]12CO[C@@H](O1)[C@H]2O: barrier 95.6 ± 0.6 kcal/mol


**C/N=c1\ncos1.CC1(C)C=CC1**
→ C=NC1(C2CC(C)(C)C2)N=COS1: barrier 34.4 ± 0.9 kcal/mol  (addition)
→ C=N[C@]1([C@H]2CCC2(C)C)N=COS1: barrier 35.9 ± 0.9 kcal/mol  (addition)
→ C/N=C1\N[C@H]([C@@H]2C=CC2(C)C)OS1: barrier 43.5 ± 0.9 kcal/mol  (addition)
→ CN[C@]1([C@H]2C=CC2(C)C)N=COS1: barrier 44.4 ± 0.9 kcal/mol  (addition)